Calculated reactions, lowest barriers found (electronic energies, gas phase; products apart)

Start: N=C(Cl)N1CCC1(F)Cl

| product | barrier (kJ/mol) | reaction energy (kJ/mol) |
|---|---|---|
| Cl.N#CN1CCC1(F)Cl | 165 ± 3 | 61 ± 3 |
| Cl.N=C(Cl)N1CC=C1F | 178 ± 3 | 134 ± 3 |
| F.N=C(Cl)N1CC=C1Cl | 246 ± 3 | 117 ± 3 |
| N/C(Cl)=N\C/C=C(/F)Cl | 280 ± 9 | 13 ± 3 |
| N/C(Cl)=N\C/C=C(\F)Cl | 287 ± 3 | 13 ± 3 |
| FC1(Cl)CCNC(Cl)=N1 | 305 ± 3 | -91 ± 3 |
| N=C(Cl)/N=C(\F)CCCl | 309 ± 3 | -35 ± 3 |
| C=C(F)Cl.C=NC(=N)Cl | 310 ± 9 | 127 ± 3 |


Start: CC1(C)OC1(C)/C=C/F

| product | barrier (kJ/mol) | reaction energy (kJ/mol) |
|---|---|---|
| CC1=CC(F)OC1(C)C | 190 ± 3 | -129 ± 3 |
| C=C(C)O/C(C)=C\CF | 210 ± 3 | -13 ± 3 |
| CC1=CC(F)C(C)(C)O1 | 226 ± 3 | -122 ± 3 |
| C=C(C)C(C)(O)/C=C/F | 250 ± 3 | -20 ± 3 |
| C=C(/C=C/F)C(C)(C)O | 256 ± 3 | -32 ± 3 |
| CC(=C=CF)C(C)(C)O | 284 ± 3 | 27 ± 3 |
| C#CC1(C)OC1(C)C.F | 322 ± 3 | 106 ± 3 |
| CC(=O)/C(C)=C\C(C)F | 323 ± 3 | -101 ± 3 |